Calculated relative energies of isomers, kJ/mol (gas phase, no zero-point energy; best shapes found; machine-learned potential, ±2 kJ/mol)

N=C[C@H]1C[C@@H](O)S1  0
N[C@@H]1[C@H](S)[C@@H]1C=O  44
N[C@@H]1[C@@H]2S[C@H](O)[C@H]12  62
[NH3+][C@H]1[CH-][C@H]1SC=O  277